Easiest reactions found, calculated (gas phase, electronic energies; products apart; closed-shell steps only)

reaction, barrier, reaction energy (kJ/mol)
C=CCC(Cl)CC(=O)OC>>C=CC/C=C/C(=O)OC.Cl,238 ± 3,76 ± 3
C=CCC(Cl)CC(=O)OC>>COC1=C[C@H](Cl)C[C@H](C)O1,242 ± 3,39 ± 3
C=CCC(Cl)CC(=O)OC>>COC1=C[C@H](Cl)C[C@@H](C)O1,252 ± 3,37 ± 3
C=CCC(Cl)CC(=O)OC>>CO[C@]1(O)CC=C[C@@H](Cl)C1,269 ± 3,16 ± 3
C=CCC(Cl)CC(=O)OC>>C=C(O)OC.C=C/C=C\Cl,308 ± 3,197 ± 3
C=CCC(Cl)CC(=O)OC>>C=CCC(Cl)/C=C(/O)OC,309 ± 3,116 ± 3
C=CCC(Cl)CC(=O)OC>>COC(=O)[C@H]1[C@H](C)C[C@H]1Cl,396 ± 3,10 ± 3
C=C(C)CCCl>>C=CC(=C)C.Cl,243 ± 2,62 ± 2
C=C(C)CCCl>>C=C(C)C(C)Cl,285 ± 2,-9 ± 2
C=C(C)CCCl>>CC1(CCl)CC1,290 ± 2,22 ± 2
C=C(C)CCCl>>CC1(C)CC1Cl,316 ± 2,28 ± 2
C=C(C)CCCl>>C[C@@H]1C[C@H](Cl)C1,337 ± 9,11 ± 2
C=C(C)CCCl>>C=C1CCC1.Cl,374 ± 2,107 ± 2
C=C(C)CCCl>>C.C#CCCCl,492 ± 2,143 ± 2
C=C(C)CCCl>>C#CC.CCCl,498 ± 9,146 ± 2
Cl[C@H](C[C@H]1CO1)C1CC1>>CC(=O)CC(Cl)C1CC1,259 ± 9,-117 ± 3
Cl[C@H](C[C@H]1CO1)C1CC1>>O=CCCC(Cl)C1CC1,267 ± 9,-92 ± 3
Cl[C@H](C[C@H]1CO1)C1CC1>>OC/C=C/C(Cl)C1CC1,271 ± 3,-33 ± 3
Cl[C@H](C[C@H]1CO1)C1CC1>>CC/C=C(/Cl)CC1CO1,343 ± 9,-23 ± 3